Calculated reactions, lowest barriers found (electronic energies, gas phase; products apart; from a machine-learned potential, ±0.6 kcal/mol)

**CONC(C)(S)SO**
- CO[NH2+]C(C)([S-])SO: barrier 35.7 kcal/mol; ΔE 15.3 kcal/mol  ([1,3] hydrogen shift)
- CO/N=C(/C)SO.S: barrier 43.7 kcal/mol; ΔE 6.9 kcal/mol  (loss of hydrogen sulfide)
- COC(C)(NS)SO: barrier 55.9 kcal/mol; ΔE -22.4 kcal/mol
- CC(=S)SO.CON: barrier 73.0 kcal/mol; ΔE 7.4 kcal/mol